Lowest calculated barriers found (gas phase, electronic energies; reactants and products apart; ±0.6 kcal/mol)

Reactions of C#CCCC(=O)O.C=P

| product | barrier (kcal/mol) | reaction energy (kcal/mol) |
|---|---|---|
| CPC=C=CCC(=O)O | 17 | -31 |
| O=C(O)CC=C=CCP | 23 | -25 |
| C#CC/C=C(\O)OPC | 30 | -8 |
| C=P/C=C/CCC(=O)O | 31 | -42 |
| C#CCCC(=O)OPC | 37 | -33 |
| C#CC/C=C(\O)OCP | 43 | +13 |

Reactions of C=P.COCCC(=O)O

| product | barrier (kcal/mol) | reaction energy (kcal/mol) |
|---|---|---|
| COCCC(=O)OPC | 13 | -33 |
| COCCC(=O)OCP | 29 | -12 |
| COCCC(=O)PCO | 53 | -3 |
| COPCCCC(=O)O | 57 | -42 |
| C=PC(=O)CCOC.O | 64 | +9 |

Reactions of C=P.O=C(O)Cc1ccc(F)cc1

| product | barrier (kcal/mol) | reaction energy (kcal/mol) |
|---|---|---|
| CPOC(=O)Cc1ccc(F)cc1 | 12 | -34 |
| O=C(O)C[C@]12C=C[C@](F)(C=C1)CP2 | 19 | -9 |
| C=P[C@]1(CC(=O)O)C=C[C@@H](F)C=C1 | 47 | +9 |
| O=C(O)CC1(CP)C=C=C(F)C=C1 | 83 | +53 |